Computed reactions, easiest found (electronic energies, gas phase; relative to separate molecules; products apart, ions in contact; closed-shell steps only)

reaction, barrier, reaction energy (eV)
CC(O)C(=N)F.C[C@H](P)[C@H](C)P>>CC(O)C=N.C[C@H](P)[C@H](C)PF  3.00 ± 0.04  -0.58 ± 0.04
C=C(C)/N=C(/C)C1CN1>>CC(C)=N/C(C)=C1\CN1  1.91 ± 0.03  0.38 ± 0.03
C=C(C)/N=C(/C)C1CN1>>C=C(C)NC(=C)C1CN1  2.94 ± 0.03  0.06 ± 0.03
O=C[N+]1=N[B-]2(F)PC2O1>>O=C/N=N/B(F)PC=O  0.22 ± 0.03  -1.44 ± 0.03
O=C[N+]1=N[B-]2(F)PC2O1>>O=CN1OC2[PH]3=[N+]1[B-]23F  0.29 ± 0.03  0.04 ± 0.03
N#C[C@H]1C[C@@]12CP2>>C=C1CC(C#N)P1  2.45 ± 0.09  -0.52 ± 0.02
N#C[C@H]1C[C@@]12CP2>>N=C=CCC1=PC1  2.55 ± 0.02  1.00 ± 0.02
N#C[C@H]1C[C@@]12CP2>>P=C1CC=C=NC1  2.55 ± 0.03  1.38 ± 0.02
N#C[C@H]1C[C@@]12CP2>>N=C=CCC1=CP1  2.64 ± 0.02  1.31 ± 0.02
CC#CNO>>CC(O)=C=N  2.02 ± 0.09  -1.91 ± 0.02
CC#CNO>>CC=C=[NH+][O-]  2.43 ± 0.02  0.27 ± 0.02
CC#CNO>>C=C=C=N.O  2.79 ± 0.02  -0.92 ± 0.02
CC#CNO>>CC1=CN1O  2.85 ± 0.02  0.67 ± 0.02
C/C(=C/S)[SiH]1CCCO1>>CC1=CS[SiH]1CCCO  1.35 ± 0.03  0.79 ± 0.03
C/C(=C/S)[SiH]1CCCO1>>CCCO/[SiH]=C(/C)C=S  2.09 ± 0.03  1.47 ± 0.03
C/C(=C/S)[SiH]1CCCO1>>C[C@H](C=S)[Si@@H]1CCCO1  2.29 ± 0.03  -0.05 ± 0.03
C/C(=C/S)[SiH]1CCCO1>>C[C@H]1[C@@H](S)[Si@@]12CCCO2  3.34 ± 0.03  0.61 ± 0.03
C/C(=C/S)[SiH]1CCCO1>>C=CC[SiH](O)/C(C)=C\S  3.52 ± 0.03  0.16 ± 0.03
C/C(=C/S)[SiH]1CCCO1>>C/C=C(/S)[SiH]1CCCO1  4.67 ± 0.03  -0.05 ± 0.03
O=C1NC(O)O1>>N=CO.O=C=O  1.18 ± 0.02  -0.67 ± 0.02
O=C1NC(O)O1>>N=C=O.O=CO  1.33 ± 0.02  -0.19 ± 0.02
O=C1NC(O)O1>>O=CNC(=O)O  2.19 ± 0.02  -1.02 ± 0.02
COC([O-])(OC)OCC(F)F>>CO.COC(=O)OC[C-](F)F  1.08 ± 0.03  1.05 ± 0.03
COC([O-])(OC)OCC(F)F>>CO.COC(=O)O[CH-]C(F)F  1.16 ± 0.03  0.99 ± 0.03
COC([O-])(OC)OCC(F)F>>CO.[CH2-]OC(=O)OCC(F)F  1.31 ± 0.03  1.30 ± 0.03
COC([O-])(OC)OCC(F)F>>COC.O=C([O-])OCC(F)F  2.65 ± 0.03  -0.93 ± 0.03
COC([O-])(OC)OCC(F)F>>COC(=O)[O-].COCC(F)F  2.66 ± 0.03  -0.73 ± 0.03